Calculated relative energies of isomers, eV (electronic energies, gas phase; best shapes found; ±0.03 eV)

CC1=CN[SiH2]C1(C)C < CC1C=N[SiH2]C1(C)C < C[SiH2]/C(C)=C(/C)C=N < CC(C)=C(C)/C=N\[SiH3] < CC1C=[NH+][SiH-]C1(C)C < C/C(=C/N=[SiH2])C(C)C
0.00, 0.18, 0.92, 1.03, 1.35, 1.71

CB/N=C\C(C)(C)C < BN=C(C)C(C)(C)C < C[BH2-][N+]#CC(C)(C)C < C[BH-]1[NH+]=C1C(C)(C)C
0.00, 0.26, 0.93, 1.31

C=C1COC(C)(C)N1N < C=C(C)OC/C(C)=N/N < C=C(C)N(N)C(=C)CO
0.00, 0.44, 0.82

CC1=NOC(C(=O)Cl)N1 < C[C@@]1(N=O)NC(=O)[C@H]1Cl < C[C@@]1(N=O)N[C@H]1C(=O)Cl
0.00, 1.00, 1.59